Calculated reactions (gas phase, no zero-point energy; reactants and products apart; closed-shell steps only; machine-learned potential)

C[N:1]=C=[NH:2].OP(O)([OH:3])=[O:4]>>C[NH:1]C#[N:2].OP(O)(=[O:3])[OH:4]
broken N2–H5, O3–H6; formed N1–H6, H5–O4
Ea = 14 ± 3 kJ/mol, ΔE -15 ± 3 kJ/mol

CN=[C:1]=[NH:2].O=P(O)(O)[OH:3]>>C/N=[C:1](/[NH2:2])[O:3]P(=O)(O)O
broken O3–H4; formed C1–O3, N2–H4
Ea = 38 ± 3 kJ/mol, ΔE -78 ± 3 kJ/mol

C[N:1]=[C:2]=N.O=[P:3](O)(O)[OH:4]>>C[N:1]([C:2](=N)[OH:4])[P:3](=O)(O)O
broken P3–O4; formed N1–P3, C2–O4
Ea = 193 ± 3 kJ/mol, ΔE -55 ± 3 kJ/mol

N=C=[N:2][CH3:1].O=P(O)(O)[OH:3]>>N=C=[NH:2].O=P(O)(O)[O:3][CH3:1]
broken C1–N2, O3–H4; formed C1–O3, N2–H4
Ea = 302 ± 3 kJ/mol, ΔE 17 ± 3 kJ/mol

* * *

CC[C@@H]1[C@@H:1]2CC[C@:2]12[CH3:3]>>CCC1[CH2:1]CC[C:2]1=[CH2:3]
broken C1–C2, C3–H4; formed C1–H4
Ea = 260 ± 8 kJ/mol, ΔE -112 ± 1 kJ/mol

CC[C@@H]1[C@@H:1]2[CH2:2][CH2:3][C@:4]12C>>CCC([CH:1]=[CH2:2])[C:4](C)=[CH2:3]
broken C1–C4, C2–C3
Ea = 273 ± 9 kJ/mol, ΔE -45 ± 1 kJ/mol

C[C@]12CC[C@H:3]1[C@H:2]2[CH2:1]C>>CC1(/[CH:2]=[CH:1]/C)CC[CH2:3]1
broken C1–H4, C2–C3; formed C3–H4
Ea = 316 ± 8 kJ/mol, ΔE -34 ± 1 kJ/mol

CC[C@H:1]1[C@H]2C[CH2:2][C@:3]21C>>CC[CH2:1]C1C[CH:2]=[C:3]1C
broken C1–C3, C2–H4; formed C1–H4
Ea = 329 ± 8 kJ/mol, ΔE -25 ± 1 kJ/mol

* * *

CC1=C[C:1](=[O:2])NC1=O.c1cc[cH:4]c([OH:3])c1>>CC1=C[C@:1]([OH:2])([C@@H:4]2C=CC=CC2=[O:3])NC1=O
broken O3–H5; formed C1–C4, O2–H5
Ea = 122 ± 4 kJ/mol, ΔE 61 ± 4 kJ/mol

O=C1NC(=O)[CH:1]=C1[CH3:2].Oc1ccc[cH:3][cH:4]1>>O=C1NC(=O)[C@@H:1]([C@@H:4]2C(O)=CC=C[CH2:3]2)C1=[CH2:2]
broken C2–H5; formed C1–C4, H5–C3
Ea = 218 ± 4 kJ/mol, ΔE 41 ± 4 kJ/mol

* * *

C[C@]12O[C@H]1[CH:2]=[CH:1]2.F[c:4]1os[nH]oc1[CH3:3]>>C[C@]12O[C@H]1[C@H:2]([C@@:4]1(F)OSNOC1=[CH2:3])[CH2:1]2
broken C3–H5; formed C1–H5, C2–C4
Ea = 118 ± 4 kJ/mol, ΔE -198 ± 4 kJ/mol

C[C@@]12C=C[C@@H]1O2.Cc1c(F)os[nH:2][o:1]1>>C/C(=C(\F)OS#[N:2])[OH:1].C[C@@]12C=C[C@@H]1O2
broken O1–N2, N2–H3; formed O1–H3
Ea = 244 ± 4 kJ/mol, ΔE -83 ± 4 kJ/mol